[1,6] hydrogen shift: 6 computed examples (gas phase, no zero-point energy; closed-shell steps only; machine-learned potential)

(reaction energy, barrier; kcal/mol)
CCC(=C=C(O)Cl)C(=N)S → CCC(=C=C([O-])Cl)C(=[NH2+])S: 8 ± 1, 35 ± 1
O=C=C=C(Br)NO → [O-]/[NH+]=C(/Br)C#CO: 28 ± 1, 44 ± 1
C/N=N/[SiH](C)C/N=N\CN → C=N[N-][SiH](C)C/[NH+]=N\CN: 30 ± 1, 45 ± 1
N#CC(=O)/C=C/CO → [NH+]#C/C([O-])=C/C=C/O: 45 ± 1, 68 ± 1
C/C(=C\N)C(=S)C(=N)P → C/C(C=N)=C(\[S-])C(=[NH2+])P: 17 ± 1, 74 ± 1
O=CC1=CSCCC1 → O/C=C1/[CH-][S+]=CCC1: 43 ± 1, 103 ± 2